Calculated reactions, lowest barriers found (electronic energies, gas phase; products apart; from a machine-learned potential, ±0.5 kcal/mol)

product, reaction energy, barrier (kcal/mol)

From OC(O)=CF
O=C(O)CF	-26	49
O.O=C=CF	+23	51
F.O=C=CO	+20	60
O/C=C(\O)F	+1	114
From O=C=C[C@H]1S[C@@H]1O
O=C1C=CC(O)S1	-29	23
O=C/C=C\C(O)=S	-15	33
O=C=CC(S)C=O	-7	36
O=C=CC(O)C=S	+1	44